Addition, calculated barrier and reaction energy (gas phase, no zero-point energy; relative to separate molecules; closed-shell steps only)

barrier, reaction energy in eV
CCP(O)CC.O=C/N=C1\CS1>>CCP(O)CCC1(/N=C\O)CS1  1.89 ± 0.04  -1.24 ± 0.04
C=C=CC(=O)P.O=c1oocc1[SiH3]>>C=C=CC(=O)POC1OOC=C1[SiH3]  2.87 ± 0.04  -0.17 ± 0.04
N/C=C/C1=CN1.OC(Cl)=C=S>>N=CC(S/C=C(/O)Cl)C1=CN1  1.07 ± 0.03  -1.08 ± 0.03
C=COC=O.CC#CB(C)C>>C/C=C(/C=C\OC=O)B(C)C  3.20 ± 0.09  -1.39 ± 0.03
CONC#CCl.SC1=C(Cl)OC1>>CON=C=C(Cl)[C@@]1(S)CO[C@@H]1Cl  0.98 ± 0.04  -2.18 ± 0.04
C=CN/N=C/O.C=CSCCN>>C=CNN(C=O)C(C)SCCN  1.11 ± 0.04  -1.28 ± 0.04
C1=CN=CCC1.O=C=CCCF>>FCCC#COC1CCC=NC1  2.00 ± 0.04  0.60 ± 0.04
C=C(F)NCC.CCC1(O)N=N1>>CC/N=C(\F)CN1NC1(O)CC  0.93 ± 0.04  -0.88 ± 0.04
C=COC(=C)C.CCCSCO>>C=COC(C)(C)C(CC)SCO  4.01 ± 0.04  -0.81 ± 0.04
C#CPOC.CC(=O)S>>COP=C=COC(C)S  1.76 ± 0.03  -0.20 ± 0.03
ClCC1=CCO1.OC=C=C=CO>>O=CC(=C=CO)C1(CCl)CCO1  0.85 ± 0.04  -2.19 ± 0.04
FC1CN=NC1.N/C(O)=C\N=O>>N=C(O)[C@@H](N=O)N1C[C@H](F)CN1  1.29 ± 0.04  -0.13 ± 0.04
C#CPOC.CC(=O)S>>COP/C=C/SC(C)=O  2.18 ± 0.03  -1.45 ± 0.03
CC1=C[SiH]1Cl.O=NC=C(S)S>>C[C@@H]1[C@@H]([C@@H](N=O)C(=S)S)[Si@@H]1Cl  0.88 ± 0.03  -1.07 ± 0.03
CC/C(Br)=N/O.O=C(F)CF>>CC[C@@](Br)(N=O)[C@](O)(F)CF  1.89 ± 0.04  0.46 ± 0.03